Calculated reactions (gas phase, no zero-point energy; relative to separate molecules; closed-shell steps only; machine-learned potential)

From ONC1=CCOCC1
  [O-][NH+]=C1CCOCC1   activation energy 33.2 ± 0.6 kcal/mol
  N=C1CCOCC1O   activation energy 47.9 ± 0.6 kcal/mol
  C=CC(=C)NO.C=O   activation energy 50.0 ± 0.6 kcal/mol
  ON=C1CCOCC1   activation energy 56.9 ± 0.6 kcal/mol
  C=C/C(=C\CO)NO   activation energy 73.2 ± 0.6 kcal/mol
  OC1=CCOCCN1   activation energy 99.2 ± 0.6 kcal/mol
From CC(=O)OCC(=O)CCO
  CC(=O)OCCC(=O)CO   activation energy 50.1 ± 0.4 kcal/mol
  C=CC(=O)COC(C)=O.O   activation energy 60.5 ± 0.4 kcal/mol
  C=C=O.O=C(CO)CCO   activation energy 79.8 ± 0.4 kcal/mol
  C[C]O.O=CC(=O)CCO   activation energy 101.3 ± 0.4 kcal/mol
  CC(=O)OCC(=O)C(C)O   activation energy 103.8 ± 0.4 kcal/mol
From CC1(N=O)CC1.CNC(=O)F
  CNCC(C)(CC(=O)F)N=O   activation energy 88.5 ± 0.8 kcal/mol
From COC(C)(C)O[SiH2]S
  CC(C)=O.CO[SiH2]S   activation energy 24.8 ± 0.6 kcal/mol
  C=C(C)OC.O[SiH2]S   activation energy 48.9 ± 0.6 kcal/mol
From F/N=N/C(C1=CN1)=C(Cl)Cl
  N=C1[CH-][N+](F)=NC1=C(Cl)Cl   activation energy 22.4 ± 0.7 kcal/mol
  F/N=N/C(=C1C=N\1)C(Cl)Cl   activation energy 40.7 ± 0.7 kcal/mol
From NOC1=CC1Cl
  NOC1(Cl)C=C1   activation energy 17.6 ± 0.4 kcal/mol
  NCl.O=C1C=C1   activation energy 40.5 ± 0.4 kcal/mol
  C#CC(Cl)[NH2+][O-]   activation energy 54.3 ± 0.5 kcal/mol
From OC1CN=CNC1
  [O-]C1CNC=[NH+]C1   activation energy 47.2 ± 0.5 kcal/mol
  C=CO.C=NC=N   activation energy 62.0 ± 0.5 kcal/mol
  C1=CN=CNC1.O   activation energy 70.5 ± 0.5 kcal/mol
  C1=CNC=NC1.O   activation energy 71.5 ± 0.5 kcal/mol
  OC1C=NC=NC1.[H][H]   activation energy 74.8 ± 0.5 kcal/mol
  [C-]#[N+]CC(O)CN   activation energy 85.7 ± 0.5 kcal/mol
  C/N=C\NCC=O   activation energy 92.2 ± 0.5 kcal/mol
From O=NC12CNN=C1C2
  [O-]/N=C1/CC#[N+]NC1   activation energy 5.0 ± 0.7 kcal/mol